Addition: 15 computed examples (gas phase, no zero-point energy; relative to separate molecules; closed-shell steps only; machine-learned potential, ±0.7 kcal/mol)

(barrier; kcal/mol)
CC(C)C(=O)S.F/C=C1/NS1>>CC(C)C(=S)OC1(CF)NS1  33.3
C=CC(=C)OC.CC(=O)NCl>>C=C=C(CC(C)(O)NCl)OC  46.5
C=CC=C.CCCC(N)=O>>C=CCCNC(=O)CCC  66.4
C=C1OC=C1C.N=C(S)C(N)Cl>>CC1=C(C)[C@H](N[C@H](Cl)C(=N)S)O1  51.2
C=[N+](C)[O-].NC(=O)CC(=O)O>>CN(O)COC(=N)CC(=O)O  9.2
C=COC.CC(=O)NNC(C)=O>>C=C(NNC(C)=O)OC(C)OC  44.3
CNC.NC(=O)CC=O>>CN(C)C(O)CC(N)=O  17.1
C=P.CC(=O)OCC(N)=O>>C=C(OCC(N)=O)OPC  31.0
C1=CCC=C1.NC(=O)CC1CO1>>N=C(CC1CO1)OC1CC=CC1  44.5
C=P.CC(=O)NC(C)(C)C>>C=C(NC(C)(C)C)OPC  28.7
CC(=O)NN.O=CO>>C/C(=N/N)OC(O)O  41.0
Br.CC(=O)NC#N>>CC(O)(Br)NC#N  21.7
BO.C=C(C)NC(C)=O>>BOC(C)(C)NC(C)=O  38.0
CC(=O)Nc1ccncc1.Cl>>CC(=O)NC1(Cl)C=CN=CC1  38.2
C#N.CC(=O)NN>>C=C(NN)OC=N  46.6